Computed activation energies (gas phase, no zero-point energy; relative to separate molecules; closed-shell steps only)

From C1CNCN=N1.C=C1CCC1
- CC1(N2CNCC=N2)CCC1: Ea = 145 ± 4 kJ/mol
- CC1(N2CCNC=N2)CCC1: Ea = 145 ± 3 kJ/mol
- C1=NN(CC2CCC2)CCN1: Ea = 152 ± 3 kJ/mol
- C1=NN(CC2CCC2)CNC1: Ea = 178 ± 3 kJ/mol
- C1CC(CN2CCN=NC2)C1: Ea = 232 ± 3 kJ/mol


From C[C@@H](Cl)[C@@]1(Cl)CC[C@@H]2C[C@@H]21
- C[C@@H](Cl)C1=CC[C@@H]2C[C@H]12.Cl: Ea = 186 ± 3 kJ/mol
- C/C(Cl)=C1/CC[C@@H]2C[C@H]12.Cl: Ea = 192 ± 3 kJ/mol
- CC1=C[C@@](Cl)([C@@H](C)Cl)CC1: Ea = 279 ± 9 kJ/mol
- CC1=CCC[C@]1(Cl)[C@@H](C)Cl: Ea = 297 ± 9 kJ/mol
- C=C1CCC[C@]1(Cl)[C@@H](C)Cl: Ea = 300 ± 9 kJ/mol
- C[C@@H](Cl)[C@@]1(Cl)CC=C[C@@H]1C: Ea = 336 ± 3 kJ/mol


From C[C@@H]1CC[C@@H]1C(C)(C)N
- C=CC.C=CC(C)(C)N: Ea = 274 ± 9 kJ/mol
- C=C(C)[C@H]1CC[C@H]1C.N: Ea = 304 ± 3 kJ/mol
- C.CC(=N)[C@H]1CC[C@H]1C: Ea = 348 ± 9 kJ/mol
- CC(C)=N.CC1CCC1: Ea = 426 ± 3 kJ/mol
- C=C(C)N.CC1CCC1: Ea = 433 ± 3 kJ/mol


From CC(=O)[C@@]1(S)O[C@@H]1C
- C[C@H]1O[C@@]12S[C@]2(C)O: Ea = 137 ± 2 kJ/mol
- CC(=O)C(=S)C(C)O: Ea = 160 ± 2 kJ/mol
- CC(=O)C(=O)C(C)S: Ea = 190 ± 2 kJ/mol
- CC(=O)C(S)C(C)=O: Ea = 209 ± 9 kJ/mol
- C=CC(O)(S)C(C)=O: Ea = 276 ± 2 kJ/mol
- C=C(O)[C@@]1(S)O[C@@H]1C: Ea = 297 ± 2 kJ/mol


From Cl[C@@H]1C[C@@H]2N[C@H]1S2
- [S-][C@@H]1[NH+]=CC[C@H]1Cl: Ea = 76 ± 2 kJ/mol
- [S-][C@@H]1C[C@@H](Cl)C=[NH+]1: Ea = 83 ± 2 kJ/mol


From C[C@@H]1O[C@]1(N)C=O
- CC(O)C(=N)C=O: Ea = 153 ± 9 kJ/mol
- C[C@@H]1OC(=O)[C@H]1N: Ea = 185 ± 2 kJ/mol
- C=CO/C(N)=C\O: Ea = 186 ± 2 kJ/mol
- CCOC(N)=C=O: Ea = 196 ± 2 kJ/mol
- CC(O)C(N)=C=O: Ea = 198 ± 2 kJ/mol
- CC=O.[NH2+]=C=C[O-]: Ea = 223 ± 2 kJ/mol
- C=CC(N)(O)C=O: Ea = 267 ± 2 kJ/mol